Calculated relative energies of isomers, kcal/mol (gas phase, no zero-point energy; best shapes found; machine-learned potential)

COC(C)(C=S)C(C)=O < COC1=C(C)OC(S)C1 < C=C1OCSC1(C)OC < CO/C(C)=C(\C)OC=S < C=C(OC)/C(C)=[O+]\C[S-]
0.0, 1.8 ± 0.6, 2.6 ± 0.7, 8.2 ± 0.6, 62.6 ± 2.1

---

CC1=N[C@H](C)C[C@@H]1N < C=C/N=C(\C)C(C)N < C=C(/N=C\C)C(C)N < C/C=N\[C@@]1(C)C[C@@H]1N
0.0, 19.9 ± 0.6, 22.7 ± 0.6, 32.3 ± 0.6

---

CSC1=C(C)OCN1N=S < C=C=C(SC)N(CO)N=S < C=C1C(SC)=[N+](CO)N1[S-]
0.0, 30.7 ± 0.7, 46.2 ± 2.2

---

C=N/N=C1/CC1CO < C=C([C]/N=N/C)CO < CN/N=C1/C/C1=C/O < C=NNC1=C(CO)C1 < C/N=N/C1=C(CO)C1 < CN/N=C1C=C\1CO < CN/N=C1/CC12CO2
0.0, 8.9 ± 0.6, 14.1 ± 0.6, 19.4 ± 0.6, 22.8 ± 0.6, 25.1 ± 0.6, 30.6 ± 0.6

---

CCC/N=C/OCC=N < CCCN1COCC=N1 < CCC[NH+]1COC=C[N-]1 < CCCN1COC[C]N1
0.0, 13.7 ± 0.6, 45.5 ± 0.6, 52.3 ± 0.6

---

C[Si]1(C)CCC(F)(CS)O1 < C[Si]1(C)C[C@@H](F)[C@@H](CS)O1 < C[Si](C)(O)C/C=C(\F)CS
0.0, 9.9 ± 0.7, 15.4 ± 0.7

---

NC1CN=CCO1 < N[C@@H]1CN2C[C@@H]2O1 < NC1CN1CC=O < N=CCN1CC1O < CN1CC1OC=N
0.0, 18.3 ± 0.5, 21.8 ± 0.5, 26.0 ± 0.5, 26.9 ± 0.5

---

CC1=C2C=CCC2C1 < CC1=CC2CCC=C12 < CC1=C=CCCC=C1 < C=C1[C@@H]2[C@H]3CCC[C@]132 < CC1=CC2=C1CCC2 < C[C@@]12C=C3CC[C@@H]1[C@H]32
0.0, 3.8 ± 0.3, 6.0 ± 0.3, 14.6 ± 0.3, 32.9 ± 0.3, 34.2 ± 0.3

---

C=C/C(=C/C)C(=C)OCC < C=CC(C=C)=C(C)OCC < C=C(OCC)C1=CCC1C
0.0, 4.0 ± 0.4, 5.5 ± 0.4

---

CC1CC(=N)CN1C < CC(C)N(C)CC#N < CCCN(C)CC#N < CC(C)N1CC(=N)C1 < CC(C)N1C[C]NC1
0.0, 2.6 ± 0.6, 3.4 ± 0.6, 20.5 ± 0.6, 38.5 ± 0.6